Easiest reactions found, calculated (gas phase, no zero-point energy; relative to separate molecules)

**C/C=C/C(C)=O.CN=[N+]=[N-]**

| product | barrier (eV) | reaction energy (eV) |
|---|---|---|
| CC(=O)[C@H]1[C@H](C)N=NN1C | 0.75 ± 0.03 | -1.14 ± 0.03 |

**C/C=C/CC.CN=[N+]=[N-]**

| product | barrier (eV) | reaction energy (eV) |
|---|---|---|
| CC[C@H]1[C@H](C)N=NN1C | 0.85 ± 0.03 | -1.29 ± 0.03 |
| CC[C@H]1N=NN(C)[C@@H]1C | 0.86 ± 0.03 | -1.31 ± 0.03 |
| C/C=C/C(C)/[N+]([NH-])=N/C | 1.88 ± 0.03 | 0.04 ± 0.03 |
| C=CC(CC)[N+](=[N-])NC | 2.28 ± 0.03 | 0.76 ± 0.03 |
| CCC(N=[N+]=[N-])C(C)C | 3.09 ± 0.03 | -1.16 ± 0.03 |

**C/C=C/N.COO**

| product | barrier (eV) | reaction energy (eV) |
|---|---|---|
| CCC(N)OOC | 1.58 ± 0.02 | -1.01 ± 0.02 |
| COOC(C)CN | 2.41 ± 0.02 | -0.76 ± 0.02 |

**C=C(C)C(=O)OC.C=COC**

| product | barrier (eV) | reaction energy (eV) |
|---|---|---|
| COC1=C(C)CCC(OC)O1 | 1.36 ± 0.02 | -0.55 ± 0.02 |
| C=C(CCCOC)C(=O)OC | 1.54 ± 0.02 | -0.80 ± 0.02 |
| C=C(CC(C)OC)C(=O)OC | 1.65 ± 0.02 | -0.95 ± 0.02 |

**C=C(C)CCl.C=COC**

| product | barrier (eV) | reaction energy (eV) |
|---|---|---|
| C=C(CCl)CC(C)OC | 1.67 ± 0.03 | -0.96 ± 0.03 |
| COCCC/C(C)=C/Cl | 1.68 ± 0.09 | -0.89 ± 0.03 |
| C=C(CCl)CCCOC | 1.68 ± 0.03 | -0.83 ± 0.03 |
| COC(C)C/C(C)=C/Cl | 1.69 ± 0.03 | -0.98 ± 0.03 |
| COCCC/C(C)=C\Cl | 1.71 ± 0.03 | -0.92 ± 0.03 |
| CCC(C)(CCl)CC=O | 3.12 ± 0.09 | -1.75 ± 0.03 |
| C=C(C)[C@H](Cl)[C@@H](C)OC | 3.32 ± 0.09 | -0.90 ± 0.03 |

**C=C(C)CC.C=COC**

| product | barrier (eV) | reaction energy (eV) |
|---|---|---|
| C/C=C(\C)CCCOC | 1.66 ± 0.02 | -0.87 ± 0.02 |
| C=C(CC)CC(C)OC | 1.75 ± 0.02 | -0.91 ± 0.02 |